Calculated relative energies of isomers, eV (gas phase, electronic energies; best shapes found; ±0.02 eV)

NS/C=C/N=C\C=O < NO/C=C/N=C/C=S < NO[C@@H]1C=N[C@H]1C=S < S[C@@H]1NO[C@@H]2C=N[C@@H]12
0.00, 1.41, 2.09, 3.43

C=CC(=O)C(C)(N)F < C=C(F)/C(O)=C(\C)N < C=C=C(O)C(C)(N)F < C=C[C@@]1(O)N[C@@]1(C)F
0.00, 0.46, 0.99, 1.00

C[SiH](O)C(N)=O < C[SiH](O)C(=N)O < C/[Si](O)=C(/N)O
0.00, 0.45, 1.93

N#Cc1ccon1 < N#CN=C=CC=O < N#CC1=C=CON1
0.00, 0.54, 2.72

FCc1ccon1 < O=CC=C=NCF < O=C/C=C1\NC1F < FCC1=C=CON1
0.00, 0.05, 0.75, 2.53

N=C=CC(=O)NC=O < NC#CC(=O)NC=O < N=C=C=C(O)NC=O < NC#CC(=O)/N=C/O
0.00, 0.35, 0.87, 0.96